Calculated reaction energies (electronic energies, gas phase; products apart; closed-shell steps only; from a machine-learned potential)

reactant: CC/C=C1\CC=C(Br)O1
product: CC/C=C1\CC1C(=O)Br
reaction energy: 6.7 ± 0.7 kcal/mol

reactant: CC/C=C1\CC=C(Br)O1
product: CC/C=C/C=C\C(=O)Br
reaction energy: -13.6 ± 0.6 kcal/mol

reactant: CC/N=C\CCNC
product: C=CNCC.C=NC
reaction energy: 18.4 ± 0.6 kcal/mol

reactant: CC/N=C\CCNC
product: CCN[C]CCNC
reaction energy: 30.4 ± 0.6 kcal/mol

reactant: CC/N=C\CCNC
product: C.C=N/C=C\CNC
reaction energy: 17.9 ± 0.6 kcal/mol

reactant: C=C[C@]1(O)O[C@@H]1N=S
product: C#[N+][S-].C=CC(=O)O
reaction energy: -27.3 ± 2.1 kcal/mol

reactant: C=C[C@]1(O)O[C@@H]1N=S
product: C=CC1(O)OC=[N+]1[S-]
reaction energy: -12.8 ± 2.1 kcal/mol

reactant: C=C[C@]1(O)O[C@@H]1N=S
product: C=C/C(O)=[O+]/C=N/[S-]
reaction energy: 7.6 ± 2.1 kcal/mol

reactant: C=C[C@]1(O)O[C@@H]1N=S
product: C=CC(=O)C(O)N=S
reaction energy: -20.2 ± 2.1 kcal/mol

reactant: C[C@]1(N2N[C@@H]2N)NCO1
product: C=O.CC(=N)N1NC1N
reaction energy: 3.0 ± 0.6 kcal/mol

reactant: C[C@]1(N2N[C@@H]2N)NCO1
product: C=N.CC(=O)N1NC1N
reaction energy: -2.6 ± 0.6 kcal/mol

reactant: C[C@]1(N2N[C@@H]2N)NCO1
product: CC1([N-]NC=[NH2+])NCO1
reaction energy: -4.8 ± 0.6 kcal/mol

reactant: C[C@]1(N2N[C@@H]2N)NCO1
product: CC1(N(N)C=N)NCO1
reaction energy: -16.1 ± 0.6 kcal/mol